Lowest calculated barriers found (gas phase, electronic energies; products apart; closed-shell steps only; machine-learned potential)

{
  "reactant": "C=C(Cl)C(C)(C)CCCl",
  "reactions_kcal_mol": [
    {
      "product": "C=CCl.CC(C)=C(C)Cl",
      "reaction_energy": 23.5,
      "barrier": 58.8,
      "error": 0.6
    },
    {
      "product": "C=CC(C)(C)C(=C)Cl.Cl",
      "reaction_energy": 19.6,
      "barrier": 61.6,
      "error": 0.6,
      "type": "loss of hydrogen chloride"
    },
    {
      "product": "CC1(C)C[C@H](Cl)[C@@]1(C)Cl",
      "reaction_energy": -3.2,
      "barrier": 67.0,
      "error": 2.1
    },
    {
      "product": "C=C(C)C(C)(Cl)CCCl",
      "reaction_energy": -0.8,
      "barrier": 82.0,
      "error": 0.6
    },
    {
      "product": "C[C@]1(CCCl)C[C@]1(C)Cl",
      "reaction_energy": 6.9,
      "barrier": 86.0,
      "error": 2.1
    },
    {
      "product": "C=CCl.CC(C)=CCCl",
      "reaction_energy": 25.8,
      "barrier": 106.6,
      "error": 0.6
    }
  ]
}

{
  "reactant": "C=C(CN)ONCC",
  "reactions_kcal_mol": [
    {
      "product": "CC(=O)CN.CC=N",
      "reaction_energy": -35.4,
      "barrier": 27.6,
      "error": 0.6
    },
    {
      "product": "CC(N)CC(=O)CN",
      "reaction_energy": -52.6,
      "barrier": 64.9,
      "error": 0.6
    }
  ]
}

{
  "reactant": "CC1CC=C1N(C)C",
  "reactions_kcal_mol": [
    {
      "product": "C=C/C(=C/C)N(C)C",
      "reaction_energy": -0.1,
      "barrier": 35.5,
      "error": 0.6,
      "type": "ring opening"
    },
    {
      "product": "C=C/C(=C\\C)N(C)C",
      "reaction_energy": -3.0,
      "barrier": 40.6,
      "error": 0.6,
      "type": "ring opening"
    },
    {
      "product": "CC1=C(N(C)C)CC1",
      "reaction_energy": -0.1,
      "barrier": 90.2,
      "error": 0.6,
      "type": "[1,3] hydrogen shift"
    },
    {
      "product": "C.CN(C)C1=CC=C1",
      "reaction_energy": 55.6,
      "barrier": 98.8,
      "error": 2.1,
      "type": "loss of methane"
    }
  ]
}